Calculated relative energies of isomers, kcal/mol (gas phase, no zero-point energy; best shapes found; ±0.6 kcal/mol)

CN1NC(N)CC1=S  0.0
CN(N)C(=S)CC=N  14.8
CN1NC(N)C=C1S  21.9

---

CC1O[SiH2]C2C[NH+]12  0.0
CC1=[NH+]C([SiH3])CO1  7.2
CC1=[NH+]CC([SiH3])O1  7.2
CC(=O)/[NH+]=C\C[SiH3]  13.3
CC(=O)[NH+]1CC1[SiH3]  34.6
C/C(O)=[N+]1\CC1[SiH3]  36.9
C=C(O)[NH+]1CC1[SiH3]  47.7

---

CCC(Cl)N(C)C=O  0.0
CN1[C@@H](O)CC[C@@H]1Cl  3.7
CN1C[C@@H](Cl)C[C@@H]1O  10.6
CNC(Cl)CCC=O  13.7

---

CC/C(=C(/F)OC)C(N)Cl  0.0
CC[C@@]1(Cl)[C@@H](N)[C@@]1(F)OC  14.7
C/C=C(\Cl)C(F)([CH-][NH3+])OC  54.1